Calculated reactions, lowest barriers found (electronic energies, gas phase; products apart; closed-shell steps only; ±0.03 eV)

product, reaction energy, barrier (eV)

Reactions of COC(=O)COS(C)(=O)=O
C=S1(=O)OCC(O)(OC)O1	2.58	2.70
CO/C(O)=C/OS(C)(=O)=O	1.10	2.82
C=S(=O)(O)OCC(=O)OC	1.93	3.10  ([1,3] hydrogen shift)
COC(=O)C1OS1(C)(=O)O	2.78	3.12
CO/C(O)=C\OS(C)(=O)=O	1.34	3.34  ([1,3] hydrogen shift)
CO.CS(=O)(=O)OC=C=O	2.45	3.50  (loss of methanol)